Easiest reactions found, calculated (gas phase, electronic energies; from a machine-learned potential, ±0.5 kcal/mol)

reaction, reaction energy, barrier (kcal/mol)
N=C(O)C1(N)CO1>>N=C1OC1(N)CO  9  20
N=C(O)C1(N)CO1>>N=C(O)C(=N)CO  -14  34
N=C(O)C1(N)CO1>>NC(=O)C1(N)CO1  -13  36
N=C(O)C1(N)CO1>>N=C(O)C(N)C=O  -19  44